Addition, calculated reaction energy (gas phase, no zero-point energy; relative to separate molecules; closed-shell steps only; ±3 kJ/mol)

(reaction energy; kJ/mol)
CBC.COC/C=C/CCl>>COCCC(CCl)B(C)C  -136
C=CC=C.O=C(O)/C=C/CCl>>C/C=C\COC(=O)/C=C/CCl  -49
FC(F)(F)/C=C\CCl.S>>FC(F)(F)C(S)CCCl  -105
COc1ccc(/C=C/CCl)cc1.[SiH4]>>COC1=CC/C(=C/C([SiH3])CCl)C=C1  8
CBC.CP(C)/C=C/CCl>>CB(C)C(CCCl)P(C)C  -143
C=CO.ClC/C=C/c1ccccc1>>O=CCC1CC=CC=C1/C=C/CCl  -6
C=P.O=C(O)C/C=C/CCl>>O=C(O)/C=C/C(CP)CCl  -110
C=CC/C=C/CCl.Cl>>C=CCCC(Cl)CCl  -82
C1=CCC=C1.FC(F)(F)/C=C\CCl>>FC(F)(F)[C@@H](/C=C/Cl)[C@H]1C=CCC1  -97
N#Cc1ccc(/C=C\CCl)cc1.S>>N#Cc1ccc(CC(S)CCl)cc1  -89